Computed reactant, transition state and product (gas phase, no zero-point energy; machine-learned potential, ±0.8 kcal/mol)

N=C=NCC1CC1.O=P([O-])(O)O → O=P(O)(O)O.[N-]=C=NCC1CC1 (hydrogen transfer between molecules)

22
reactant, positions in Å
C 0.23 -0.33 -1.31
N -1.03 0.19 -0.78
C -1.63 -0.43 0.11
N -2.32 -1.01 0.91
C 0.95 0.73 -2.11
C 0.17 1.74 -2.90
C 0.92 2.16 -1.66
H 0.87 -0.67 -0.50
H 0.02 -1.18 -1.96
H -2.06 -0.89 1.95
H 1.88 0.39 -2.55
H -0.90 1.69 -2.82
H 0.56 2.04 -3.86
H 0.32 2.39 -0.79
H 1.82 2.75 -1.78
O -1.37 -0.83 3.37
P -0.01 -1.48 3.32
O 0.77 -1.73 4.53
O 0.85 -0.61 2.23
O -0.13 -2.87 2.50
H 0.51 0.29 2.25
H -0.79 -2.77 1.81

22
transition state, 0.8 kcal/mol above the reactant
C 0.16 -0.36 -1.42
N -1.06 0.15 -0.82
C -1.55 -0.45 0.15
N -2.11 -1.01 1.06
C 0.85 0.72 -2.23
C 0.05 1.73 -2.99
C 0.83 2.14 -1.76
H 0.85 -0.73 -0.66
H -0.07 -1.20 -2.09
H -1.78 -0.83 2.21
H 1.77 0.39 -2.70
H -1.03 1.67 -2.87
H 0.40 2.05 -3.95
H 0.25 2.34 -0.87
H 1.71 2.74 -1.90
O -1.28 -0.74 3.39
P 0.07 -1.45 3.47
O 0.66 -1.80 4.75
O 1.09 -0.53 2.60
O -0.07 -2.78 2.56
H 0.58 0.15 2.16
H -0.69 -2.62 1.84

22
product, -6.5 kcal/mol relative to the reactant
C 0.42 -0.51 -2.05
N -0.70 -0.24 -1.17
C -0.58 -0.50 0.06
N -0.54 -0.72 1.24
C 0.83 0.72 -2.83
C -0.20 1.73 -3.23
C 0.81 2.07 -2.17
H 1.29 -0.88 -1.49
H 0.14 -1.29 -2.76
H -1.64 -0.27 2.86
H 1.63 0.55 -3.54
H -1.21 1.54 -2.89
H -0.11 2.20 -4.20
H 0.45 2.09 -1.15
H 1.59 2.77 -2.42
O -1.71 -0.45 3.82
P -0.51 -1.41 4.21
O -0.48 -1.77 5.61
O 0.79 -0.65 3.71
O -0.65 -2.65 3.23
H 0.67 -0.46 2.76
H -0.66 -2.29 2.32

Bond lengths, start to saddle to product (Å; atoms in order): N4–H10 1.07, 1.20, 2.01; H10–O16 1.58, 1.28, 0.98